Calculated reactions, lowest barriers found (gas phase, electronic energies; products apart; closed-shell steps only)

From CC(C)C(F)OCCO
1. CC(C)=COCCO.F; barrier 226 ± 3 kJ/mol   ΔE = 81 ± 3 kJ/mol  (loss of hydrogen fluoride)
2. C=COC(F)C(C)C.O; barrier 315 ± 3 kJ/mol   ΔE = 48 ± 3 kJ/mol  (loss of water)
3. C=CO.CC(C)C(O)F; barrier 323 ± 3 kJ/mol   ΔE = 55 ± 3 kJ/mol
4. CC(C)C=O.OCCF; barrier 352 ± 3 kJ/mol   ΔE = 65 ± 3 kJ/mol
5. CC(C)=CF.OCCO; barrier 353 ± 3 kJ/mol   ΔE = 103 ± 3 kJ/mol
6. C=O.COC(F)C(C)C; barrier 371 ± 3 kJ/mol   ΔE = 92 ± 3 kJ/mol  (loss of formaldehyde)
7. CC(C)C(=O)F.CCO; barrier 430 ± 3 kJ/mol   ΔE = -21 ± 3 kJ/mol  (loss of ethanol)
8. C[C@H](F)[C@H](C)OCCO; barrier 490 ± 3 kJ/mol   ΔE = 30 ± 3 kJ/mol
From CO[C]CCCO
1. OCCCC1CO1; barrier 138 ± 1 kJ/mol   ΔE = -198 ± 1 kJ/mol
2. [CH2-]/[O+]=C/CCCO; barrier 183 ± 1 kJ/mol   ΔE = 14 ± 1 kJ/mol  ([1,3] hydrogen shift)
3. C=CC[C]OC.O; barrier 269 ± 1 kJ/mol   ΔE = 53 ± 1 kJ/mol  (loss of water)
From C=C1NC=C(N)C1=O
1. C=C1[N-]CC(=[NH2+])C1=O; barrier 270 ± 9 kJ/mol   ΔE = 166 ± 9 kJ/mol  ([1,2] hydrogen shift)
2. NC1=CN2CC2C1=O; barrier 293 ± 9 kJ/mol   ΔE = 68 ± 2 kJ/mol
3. CC1=NC=C(N)C1=O; barrier 354 ± 9 kJ/mol   ΔE = 17 ± 2 kJ/mol  ([1,3] hydrogen shift)
4. C=C1N=CC(N)=C1O; barrier 480 ± 9 kJ/mol   ΔE = 36 ± 3 kJ/mol  ([1,5] hydrogen shift)
From O=C/C=C/C=C\S
1. O=CC/C=C\C=S; barrier 114 ± 2 kJ/mol   ΔE = 21 ± 2 kJ/mol  ([1,5] hydrogen shift)
2. O=C[C@H]1C[C@@H]1C=S; barrier 203 ± 9 kJ/mol   ΔE = 34 ± 2 kJ/mol
3. O=C[C@H]1C=C[C@H]1S; barrier 215 ± 2 kJ/mol   ΔE = 69 ± 2 kJ/mol  (ring closure (ring of 4))
From C=C1[C@](C)(Cl)O[C@@H]2O[C@]12O
1. C=C1C(=O)[C@@H](O)O[C@@]1(C)Cl; barrier 130 ± 3 kJ/mol   ΔE = -95 ± 3 kJ/mol
2. C=C1C(=O)[C@H](O)O[C@@]1(C)Cl; barrier 144 ± 3 kJ/mol   ΔE = -91 ± 3 kJ/mol
3. C=C1[C@](C)(Cl)O[C@]1(O)C=O; barrier 162 ± 3 kJ/mol   ΔE = -15 ± 3 kJ/mol
4. C=C1O[C@@H]2O[C@]2(O)C1=C.Cl; barrier 180 ± 3 kJ/mol   ΔE = 69 ± 3 kJ/mol  (loss of hydrogen chloride)
5. C=C1[C@@H](C(=O)O)O[C@@]1(C)Cl; barrier 245 ± 3 kJ/mol   ΔE = -68 ± 3 kJ/mol
From C=C(CCC)C/C(BC)=C/C
1. CB[C@H]1C/C(=C\CC)C[C@@H]1C; barrier 282 ± 3 kJ/mol   ΔE = -51 ± 3 kJ/mol
From O=C/C=C\C=C\C=O
1. O=CC1C=CC=CO1; barrier 107 ± 1 kJ/mol   ΔE = 8 ± 1 kJ/mol  (ring closure (ring of 6))
2. O=C=C/C=C\CC=O; barrier 154 ± 1 kJ/mol   ΔE = 13 ± 1 kJ/mol  ([1,5] hydrogen shift)
3. O=CC1C=CCC1=O; barrier 244 ± 1 kJ/mol   ΔE = -63 ± 1 kJ/mol
From CC(N)(CP)NC#C[SiH3]
1. CC(=N)CP.N=C=C[SiH3]; barrier 143 ± 3 kJ/mol   ΔE = 32 ± 3 kJ/mol
2. C[C@]1(N)CP[C@H]([SiH3])[C]N1; barrier 179 ± 3 kJ/mol   ΔE = 1 ± 3 kJ/mol
3. C=C(N)CP.N=C=C[SiH3]; barrier 195 ± 3 kJ/mol   ΔE = 47 ± 3 kJ/mol
4. CC1(N)CPC([SiH3])=CN1; barrier 224 ± 9 kJ/mol   ΔE = -156 ± 3 kJ/mol
5. N[C@]1(CP)C[C@H]([SiH3])[C]N1; barrier 275 ± 3 kJ/mol   ΔE = 27 ± 3 kJ/mol
6. CC(N)(CP)N=C=C[SiH3]; barrier 313 ± 3 kJ/mol   ΔE = -35 ± 3 kJ/mol